Loss of hydrogen cyanide: 6 computed examples (electronic energies, gas phase; products apart; closed-shell steps only; from a machine-learned potential)

barrier, reaction energy in kcal/mol
- C=NOC(=O)SC(C)CC → C#N.CCC(C)SC(=O)O: 34.9 ± 0.7, -32.5 ± 0.7
- C=C/C=N\F → C#N.C=CF: 64.8 ± 2.0, -24.2 ± 0.3
- CN(C)/C=C/C=N → C#N.C=CN(C)C: 76.3 ± 0.5, 15.5 ± 0.5
- Cc1ccc(/C=C\C=N)cc1 → C#N.C=Cc1ccc(C)cc1: 109.2 ± 2.1, 11.3 ± 0.8
- N=C/C=C/C(F)F → C#N.C=CC(F)F: 109.4 ± 0.5, 12.4 ± 0.5
- N=C/C=C/CN → C#N.C=CCN: 109.7 ± 0.4, 13.8 ± 0.4